Loss of hydrogen sulfide, calculated reaction energy (gas phase, no zero-point energy; reactants and products apart; closed-shell steps only)

reaction energy in eV
CCS | C=C.S | +1.00 ± 0.01
O/C=N\C(S)Cl | O=C/N=C\Cl.S | +0.53 ± 0.02
C[C@H]1C(N)=C(Cl)[C@@H]1S | CC1=C(N)C(Cl)=C1.S | +2.52 ± 0.02
CC[C@H]1COC(=O)C[C@@H]1S | CCC1C=CC(=O)OC1.S | +0.72 ± 0.03
C/C=C(\CC(C)O)C(P)(P)S | C/C=C(\CC(C)O)C(=P)P.S | +0.47 ± 0.03
C#C/C(O)=C/N.CCC(O)S | C#CC(=O)CN.CCC=O.S | +0.38 ± 0.03